Calculated reactions (gas phase, electronic energies; reactants and products apart; closed-shell steps only; machine-learned potential)

reactant: CC1=N[C@H:1](N)N(O)[C@H:2]1[F:3]
product: Cc1n[c:1](N)n(O)[cH:2]1.[FH:3]
bonds: broken C1–H4, C2–F3; formed F3–H4
barrier: 41.6 ± 0.7 kcal/mol
reaction energy: -6.4 ± 0.6 kcal/mol

reactant: CC1=N[C@H](N)[N:1]([OH:2])[C@H:3]1F
product: CC1=NC(N)[N:1]=[C:3]1F.[OH2:2]
bonds: broken N1–O2, C3–H4; formed O2–H4
barrier: 62.8 ± 0.7 kcal/mol
reaction energy: -29.9 ± 0.6 kcal/mol

reactant: C[C:1]1=[N:2][C@H](N)N([OH:3])[C@H]1F
product: C[C@:1]12[C@H](F)N([C@@H](N)[NH:2]1)[O:3]2
bonds: broken O3–H4; formed C1–O3, N2–H4
barrier: 75.4 ± 0.6 kcal/mol
reaction energy: 16.8 ± 0.6 kcal/mol

---

reactant: C=NCN[CH3:3].FC1C=C1[N:2]=[CH2:1]
product: C=NCN[CH2:3][N:2](C1=CC1F)[CH3:1]
bonds: broken C3–H4; formed C1–H4, N2–C3
barrier: 45.2 ± 0.8 kcal/mol
reaction energy: -23.3 ± 0.8 kcal/mol

---

reactant: C=[C:1]1C(=O)C[NH:3][CH2:2]1
product: C=[CH:1]C(=O)C[N:3]=[CH2:2]
bonds: broken C1–C2, N3–H4; formed C1–H4
barrier: 75.4 ± 0.5 kcal/mol
reaction energy: 14.1 ± 0.5 kcal/mol

reactant: C=C1CN[CH2:1]C1=[O:2]
product: C=C1CN[CH:1]=C1[OH:2]
bonds: broken C1–H3; formed O2–H3
barrier: 77.3 ± 0.5 kcal/mol
reaction energy: 7.1 ± 0.5 kcal/mol

reactant: O=C1C(=[CH2:1])CN[CH2:2]1
product: [O-]C1=C([CH3:1])C[NH+]=[CH:2]1
bonds: broken C2–H3; formed C1–H3
barrier: 82.3 ± 0.5 kcal/mol
reaction energy: 16.3 ± 0.5 kcal/mol

reactant: O=[C:4]1C(=[CH2:1])C[NH:2][CH2:3]1
product: O=[C:4]=C(C[N:2]=[CH2:3])[CH3:1]
bonds: broken N2–H5, C3–C4; formed C1–H5
barrier: 84.6 ± 2.1 kcal/mol
reaction energy: 17.7 ± 0.5 kcal/mol

reactant: C=C1C[NH:1]C[C:2]1=[O:3]
product: C=C1C[N:1]2C[C:2]12[OH:3]
bonds: broken N1–H4; formed N1–C2, O3–H4
barrier: 87.3 ± 0.5 kcal/mol
reaction energy: 39.5 ± 0.5 kcal/mol